Lowest calculated barriers found (gas phase, electronic energies; relative to separate molecules; from a machine-learned potential)

reaction, barrier, reaction energy (kcal/mol)
C#[N+][O-].CC(C)(C)/C=C/C=O -> CC(C)(C)[C@H]1C=NO[C@@H]1C=O | 12.6 ± 0.8 | -40.9 ± 0.8
O=C/C=C/CO.c1ccoc1 -> O=C[C@H]1[C@H](CO)[C@@H]2C=C[C@H]1O2 | 20.2 ± 0.4 | -10.6 ± 0.5
O=C/C=C/CO.c1ccoc1 -> OC[C@H]1C=CO[C@@H]2OC=C[C@@H]21 | 30.7 ± 0.4 | -12.1 ± 0.5
O=C/C=C/CO.c1ccoc1 -> O=C[C@H](/C=C/O)[C@H]1C=COC1 | 40.6 ± 0.5 | -5.9 ± 0.4
O=C/C=C/[SiH3].c1ccoc1 -> [SiH3]/C=C/[C@H]1O[C@H]2C=C[C@@H]1O2 | 25.8 ± 0.7 | 5.2 ± 0.7
O=C/C=C/[SiH3].c1ccoc1 -> [SiH3][C@H]1C=CO[C@H]2OC=C[C@H]21 | 30.4 ± 0.7 | -9.9 ± 0.7
O=C/C=C/[SiH3].c1ccoc1 -> O=C/C=C/[SiH2]C1C=CCO1 | 36.6 ± 0.7 | -6.7 ± 0.7
O=C/C=C/[SiH3].c1ccoc1 -> O=C(/C=C/[SiH3])C1C=CCO1 | 51.7 ± 0.7 | -6.7 ± 0.7
O=C/C=C/[SiH3].c1ccoc1 -> O=C/C(=C/[SiH3])C1C=CCO1 | 54.4 ± 0.7 | -7.9 ± 0.7
O=C/C=C/[SiH3].c1ccoc1 -> O=C(/C=C/[SiH3])C1C=COC1 | 65.9 ± 0.7 | -7.5 ± 0.7
O=C/C=C/C(=O)O.c1ccoc1 -> O=C/C=C/C(=O)OC1CC=CO1 | 35.9 ± 0.5 | -1.8 ± 0.5
O=C/C=C/C(=O)O.c1ccoc1 -> O=C/C=C/[C@]1(O)O[C@@H]2C=C[C@H]1O2 | 36.9 ± 0.5 | 18.8 ± 0.5
O=C/C=C/C(=O)O.c1ccoc1 -> O=CC(C=C(O)O)c1ccco1 | 40.1 ± 0.5 | -1.6 ± 0.5
O=C/C=C/C(=O)O.c1ccoc1 -> O=C=C[C@H](C(=O)O)[C@@H]1CC=CO1 | 47.5 ± 0.5 | -6.4 ± 0.5
O=C/C=C/C(=O)O.c1ccoc1 -> O=C(O)C(/C=C/O)c1ccco1 | 74.0 ± 0.5 | -14.7 ± 0.5
O=C/C=C\Br.c1ccoc1 -> O=C[C@H]1[C@@H](Br)[C@H]2C=C[C@@H]1O2 | 21.0 ± 0.7 | -12.2 ± 0.7
O=C/C=C\Br.c1ccoc1 -> O=C[C@H]1[C@@H](Br)[C@@H]2C=C[C@H]1O2 | 23.5 ± 0.7 | -11.6 ± 0.7
O=C/C=C\Br.c1ccoc1 -> Br/C=C\[C@H]1O[C@H]2C=C[C@@H]1O2 | 24.1 ± 0.7 | 3.6 ± 0.7
O=C/C=C\Br.c1ccoc1 -> Br[C@H]1C=CO[C@H]2OC=C[C@H]21 | 35.4 ± 0.7 | -14.8 ± 0.7
CN(C)/C=C/C=O.c1ccoc1 -> CN(C)[C@H]1[C@H](C=O)[C@@H]2C=C[C@H]1O2 | 31.7 ± 0.8 | 1.7 ± 0.8
CN(C)/C=C/C=O.c1ccoc1 -> CN(C)[C@H]1C=CO[C@H]2C=CO[C@@H]12 | 31.8 ± 0.8 | 3.8 ± 0.8
CN(C)/C=C/C=O.c1ccoc1 -> CN(C)/C=C/[C@H]1O[C@H]2C=C[C@@H]1O2 | 33.2 ± 0.8 | 11.0 ± 0.8
CN(C)/C=C/C=O.c1ccoc1 -> CN(C)[C@H]1C=CO[C@H]2OC=C[C@H]21 | 36.3 ± 0.9 | 2.7 ± 0.8
CN(C)/C=C/C=O.c1ccoc1 -> CN(C)[C@H]1C=CO[C@@H]2C=CO[C@@H]21 | 36.6 ± 0.8 | 1.9 ± 0.9
CN(C)/C=C/C=O.c1ccoc1 -> CN(C)C(/C=C\O)c1ccoc1 | 40.0 ± 0.8 | -3.9 ± 0.8
CN(C)/C=C/C=O.c1ccoc1 -> CN(C)[C@H](C=C=O)[C@@H]1CC=CO1 | 56.3 ± 0.8 | 4.1 ± 0.8
CN(C)/C=C/C=O.c1ccoc1 -> CN(C)[C@H](C=C=O)[C@H]1CC=CO1 | 59.4 ± 0.8 | 5.0 ± 0.8
CN(C)/C=C/C=O.c1ccoc1 -> CN(C)/C=C(/C=O)C1C=CCO1 | 60.4 ± 0.8 | 0.0 ± 0.8
CN(C)/C=C/C=O.c1ccoc1 -> CN(C)/C(=C/C=O)C1C=CCO1 | 64.0 ± 0.8 | 1.1 ± 0.8
CN(C)/C=C/C=O.c1ccoc1 -> CN(C)/C=C/C(O)c1ccoc1 | 68.9 ± 0.8 | -5.8 ± 0.8
CN(C)/C=C/C=O.c1ccoc1 -> CN(C)/C=C/C(=O)C1C=COC1 | 72.1 ± 0.8 | -8.2 ± 0.8